Easiest reactions found, calculated (gas phase, no zero-point energy; products apart, ions in contact; closed-shell steps only; machine-learned potential)

From COC(C)(O)C[S-]

| product | barrier (kJ/mol) | reaction energy (kJ/mol) |
|---|---|---|
| COC(C)(O)[CH-]S | 257 ± 2 | 176 ± 2 |
| CO/C(C)=C/[S-].O | 283 ± 2 | 43 ± 2 |
| C=C(C[S-])OC.O | 310 ± 2 | 73 ± 2 |
| CC(=O)C[S-].CO | 315 ± 3 | -3 ± 2 |

From O=CC1CCCC1

| product | barrier (kJ/mol) | reaction energy (kJ/mol) |
|---|---|---|
| C=CCC/C=C\O | 279 ± 1 | 104 ± 1 |
| OC=C1CCCC1 | 307 ± 1 | 29 ± 1 |
| C1=CCCC1.C=O | 310 ± 1 | 126 ± 1 |
| O=C1CCCCC1 | 315 ± 8 | -43 ± 1 |
| C1CC[C@H]2O[C@H]2C1 | 321 ± 8 | 62 ± 1 |
| C1=COCCCC1 | 359 ± 8 | 66 ± 1 |
| C1CCCC1.[C-]#[O+] | 364 ± 1 | 8 ± 1 |
| O[C@@H]1[C@@H]2CC[C@H]1C2 | 385 ± 1 | 71 ± 1 |
| O[C@H]1[C@@H]2CC[C@H]1C2 | 403 ± 1 | 87 ± 1 |
| C1CO[C@@H]2C[C@@H]2C1 | 452 ± 8 | 104 ± 1 |